[2+1] cycloaddition: 5 computed examples (electronic energies, gas phase; relative to separate molecules; ±0.8 kcal/mol)

(reaction energy, barrier; kcal/mol)
O=C1C=CC(=O)N1.[N-]=[N+]=N → N=NN1[C@@H]2C(=O)NC(=O)[C@@H]21: 14.6, 39.1
C=C/N=C(\F)Br.[C]1N=CC=CO1 → C=CN1[C@@](F)(Br)[C@@]12N=CC=CO2: -40.4, 1.3
CC1=CC(=O)NC1=O.[N-]=[N+]=N → C[C@@]12C(=O)NC(=O)[C@@H]1N2N=N: 15.3, 38.9
C=[N+]=[N-].O=C1C=C(CCO)C(=O)N1 → C=NN1[C@@H]2C(=O)NC(=O)[C@@]21CCO: -3.0, 30.0
C=[N+]=[N-].O=C1C=C(Cl)C(=O)N1 → C=NN1[C@@H]2C(=O)NC(=O)[C@@]21Cl: 0.7, 33.8